[1,5] shift of a group: 10 computed examples (electronic energies, gas phase; closed-shell steps only; from a machine-learned potential)

(barrier, reaction energy; kcal/mol)
CC/C(=N/C=N)C([SiH3])C=O → CCC(=C\[SiH3])/N=C\NC=O: 20.9 ± 0.7, -6.4 ± 0.7
C=C/C=C(/COC)SS → COCC(=S)/C=C\CS: 39.1 ± 0.7, 5.4 ± 0.6
CC1=CN=C(S)C1(C)Br → CC1=C(S)N=CC1(C)Br: 39.2 ± 2.5, 2.0 ± 0.6
CC1=CN=C(S)C1(C)Br → CC1=C(Br)C(C)(S)N=C1: 47.6 ± 0.6, 1.5 ± 0.6
COC1C(N)=CN=C1C → COC1(C)C=C(N)C=N1: 49.9 ± 0.7, -5.7 ± 0.6
C=C(/N=C/NO)NN → N=C/N=C(\CO)NN: 52.4 ± 2.1, -41.3 ± 0.6
CC1=CN=C(S)C1(C)Br → CC1(C)C=NC(S)=C1Br: 52.6 ± 0.7, 4.5 ± 0.6
OC1C=NC(Cl)=C1 → OC1C=CN=C1Cl: 57.2 ± 0.5, -2.1 ± 0.5
COC(=O)CC(=O)/C=C(/C)[O-] → CC(=O)C(C)C(=O)CC(=O)[O-]: 62.8 ± 0.4, -17.1 ± 0.4
Cn1cccn1 → CC1C=CN=N1: 65.7 ± 0.4, 22.8 ± 0.4